Calculated reactions, lowest barriers found (electronic energies, gas phase; relative to separate molecules; ±0.03 eV)

Start: C/[S+]=C(/CC1CO1)OC(C)=O
→ CS/C(=C/C1CO1)OC(C)=[OH+]: Ea = 1.62 eV; ΔE +0.65 eV  ([1,5] hydrogen shift)

Start: C=NC1(Br)CO1.CC(=N)CC=O
→ C/C(=C\C=O)NN(C)C1(Br)CO1: Ea = 2.23 eV; ΔE -0.11 eV  (addition)